Calculated relative energies of isomers, kJ/mol (gas phase, electronic energies; best shapes found; machine-learned potential, ±2 kJ/mol)

| isomer | energy |
|---|---|
| ClC1=NOCCC1 | 0 |
| C=CC/C(Cl)=N\O | 41 |
| CC/C=C(/Cl)N=O | 90 |
| C=CCC(Cl)N=O | 110 |